Lowest calculated barriers found (gas phase, no zero-point energy; relative to separate molecules; from a machine-learned potential)

reaction, barrier, reaction energy (kJ/mol)
C=C/C=C/C(=C)C.[CH2-][S+](C)C -> C=CC(/C=C(\[CH2-])C)C[S+](C)C | 106 ± 3 | +13 ± 3
C=C/C=C/C(=C)C.[CH2-][S+](C)C -> C=C[CH-]/C=C(/C)CC[S+](C)C | 115 ± 4 | -15 ± 4
CBNC1=CC1.FC1=C=[PH]=C1Cl -> CBN[C@@H]1C[C@H]1[C@@]1(F)C2=P[C@]21Cl | 15 ± 4 | -251 ± 4
CBNC1=CC1.FC1=C=[PH]=C1Cl -> CB/N=C1/C[C@@H]1[C@@]1(F)[C@@H]2P[C@@]21Cl | 79 ± 4 | -271 ± 4
C/C(S)=N/C#N.O=CC1=C(Br)C1 -> CC(=S)N(C#N)[C@@]1(Br)C[C@@H]1C=O | 91 ± 4 | -183 ± 4
C/C(S)=N/C#N.O=CC1=C(Br)C1 -> C[C@@]1(S)N=C=N[C@@H](C2=C(Br)C2)O1 | 157 ± 4 | +119 ± 4
C=C1[C@@H]2C[C@]12/C(S)=C\O -> CC1=CC/C1=C(\S)C=O | 63 ± 3 | -153 ± 3
C=C1[C@@H]2C[C@]12/C(S)=C\O -> C=C=C(C=C)/C(S)=C\O | 166 ± 9 | -70 ± 3
C=C1[C@@H]2C[C@]12/C(S)=C\O -> C=C1CC/C1=C(\S)C=O | 173 ± 3 | -149 ± 3
C=C1[C@@H]2C[C@]12/C(S)=C\O -> C=C=CC(=C)/C(S)=C\O | 175 ± 3 | -61 ± 3
C=C1[C@@H]2C[C@]12/C(S)=C\O -> C=C1[C@@H]2C[C@]12C(=S)CO | 227 ± 3 | +1 ± 3